Substituent effects on [R]C1CS1 with hydroxylamine, computed (gas phase, no zero-point energy; relative to separate molecules; closed-shell steps only; lowest routes found; machine-learned potential, ±0.6 kcal/mol)

R = 2-oxopropyl: CC(=O)CC1CS1.NO → CC(=O)CC(CS)NO

barrier, reaction energy (kcal/mol)
- oxiranyl  39.9  -15.8
- 2-oxopropyl  40.1  -20.1
- bromo  42.6  -25.3
- methyl  44.5  -19.6
- carboxy  45.1  -17.9